Calculated reaction path (electronic energies, gas phase; from a machine-learned potential, ±0.6 kcal/mol)

C=C=N[C@@H](C)C[C@H](C)N → C/C=C/C(C)N.CC#N

Start (Å)
C 1.9 -0.6 -2.3
C 0.7 -0.7 -2.0
N -0.5 -0.8 -1.7
C -1.0 -1.0 -0.3
C -1.1 -2.5 -0.0
C -0.1 -0.3 0.7
C -0.0 1.2 0.5
C 0.8 1.8 1.7
N -1.3 1.8 0.5
H 2.4 0.4 -2.5
H 2.5 -1.4 -2.5
H -2.0 -0.6 -0.3
H -1.6 -2.6 0.9
H -1.7 -3.0 -0.8
H -0.1 -2.9 -0.0
H 0.8 -0.7 0.7
H -0.6 -0.4 1.7
H 0.6 1.4 -0.4
H 1.7 1.4 1.8
H 0.9 2.9 1.5
H 0.2 1.7 2.6
H -1.2 2.9 0.5
H -1.8 1.6 -0.4

Saddle point (Å), 39 kcal/mol above the start
C 2.1 -0.7 -1.3
C 1.0 -1.2 -2.0
N -0.1 -1.5 -2.3
C -1.1 -0.9 -0.4
C -1.6 -2.2 -0.1
C -0.1 -0.2 0.4
C -0.1 1.3 0.4
C 1.0 1.8 1.3
N -1.4 1.8 1.0
H 2.5 0.2 -1.6
H 2.8 -1.5 -0.9
H -1.7 -0.3 -1.1
H -2.3 -2.1 0.7
H -2.0 -2.7 -0.9
H -0.8 -2.8 0.3
H 1.0 -0.4 -0.2
H 0.1 -0.7 1.3
H 0.0 1.7 -0.6
H 2.0 1.5 1.0
H 1.0 2.9 1.4
H 0.8 1.5 2.3
H -1.4 2.8 1.0
H -2.2 1.5 0.4

Product (Å), -11 kcal/mol from the start
C 2.1 -0.9 -1.7
C 1.0 -1.4 -2.6
N 0.2 -1.8 -3.3
C -1.2 -0.8 -0.1
C -1.3 -2.3 0.0
C -0.7 -0.0 0.9
C -0.5 1.5 0.8
C 0.9 1.9 1.2
N -1.4 2.1 1.7
H 2.6 -0.0 -2.1
H 2.8 -1.7 -1.6
H -1.4 -0.3 -1.0
H -2.4 -2.5 -0.1
H -0.8 -2.8 -0.8
H -1.0 -2.7 1.0
H 1.7 -0.7 -0.8
H -0.4 -0.5 1.9
H -0.7 1.7 -0.2
H 1.6 1.4 0.5
H 1.0 3.0 1.1
H 1.1 1.5 2.2
H -1.3 3.1 1.7
H -2.4 1.9 1.5

Bond lengths, start to saddle to product (Å; atoms in order): N3–C4 1.48, 2.16, 3.65; C6–H16 1.09, 1.27, 2.95; C1–H16 3.28, 1.58, 1.09


CC(Br)(CO)CBr → Br.C/C(=C\Br)CO (loss of hydrogen bromide)

Start (Å)
C -0.3 0.4 1.6
C 0.3 0.1 0.2
Br 2.2 0.1 0.2
C -0.2 -1.3 -0.3
O 0.3 -1.7 -1.6
C -0.2 1.1 -0.9
Br 0.2 2.9 -0.5
H -1.4 0.4 1.5
H 0.1 1.3 1.9
H 0.1 -0.4 2.2
H 0.2 -2.0 0.5
H -1.3 -1.3 -0.3
H 1.2 -1.7 -1.6
H -1.3 1.0 -0.9
H 0.2 0.9 -1.9

Saddle point (Å), 48 kcal/mol above the start
C -0.2 0.5 1.6
C -0.3 0.1 0.2
Br 2.6 -0.3 -0.7
C -0.4 -1.3 -0.1
O -0.1 -1.7 -1.4
C -0.2 1.0 -0.9
Br -0.5 2.9 -0.5
H -1.0 1.2 1.8
H 0.7 1.2 1.7
H -0.1 -0.3 2.3
H 0.2 -1.9 0.6
H -1.5 -1.6 0.1
H 0.8 -1.5 -1.6
H -0.7 0.7 -1.8
H 0.9 0.9 -1.1

Product (Å), 19 kcal/mol from the start
C -0.5 0.6 1.6
C -0.4 0.2 0.2
Br 3.0 -0.3 -0.9
C -0.4 -1.3 -0.1
O -0.3 -1.6 -1.5
C -0.4 1.1 -0.9
Br -0.5 2.9 -0.6
H -1.3 1.2 1.8
H 0.4 1.1 1.9
H -0.5 -0.3 2.2
H 0.4 -1.7 0.5
H -1.3 -1.7 0.3
H 0.6 -1.6 -1.7
H -0.5 0.8 -1.9
H 1.9 0.5 -0.7

Bond lengths, start to saddle to product (Å; atoms in order): C2–Br3 1.97, 3.04, 3.68; C6–H15 1.08, 1.17, 2.38; Br3–H15 2.98, 2.11, 1.43